Calculated relative energies of isomers, kJ/mol (electronic energies, gas phase; best shapes found)

isomer,energy
CC(=O)C(C)(C)S,0
CC(C)=C(C)OS,137 ± 2
C/C(=[O+]/[S-])C(C)C,188 ± 2

isomer,energy
C=CC(O)F,0
O/C=C/CF,20 ± 1
OC/C=C/F,39 ± 1
OC/C=C\F,39 ± 1
C[C@@H]1O[C@@H]1F,48 ± 1

isomer,energy
CC(=O)/C=C/CN=C=S,0
C=CC(SC#N)C(C)=O,25 ± 3
C=C/C(SC#N)=C(/C)O,49 ± 3

isomer,energy
S=C=NC/C=C/c1ccco1,0
C=CC(SC#N)c1ccco1,36 ± 3
C=C=CC(=O)C(C=C)SC#N,151 ± 3

isomer,energy
CSC1(O)C=CCC(=O)N1,0
CS(=O)C(C=O)CCC#N,129 ± 3
CS(=O)C(O)/C=C\CC#N,162 ± 3
C[S+](O)[C-](O)/C=C\CC#N,272 ± 3
[CH2-][S+](O)C(O)/C=C\CC#N,291 ± 3

isomer,energy
C=C=C(F)OC(F)C#N,0
C/C(=N/C#CF)C(=O)F,7 ± 3
Cc1nc(F)[c-][o+]c1F,27 ± 3
CC1=C(F)OC(F)=C=N1,86 ± 3
CC1=NC#COC1(F)F,188 ± 3
C[C@@]12C3=C(F)O[C@]1(F)N32,228 ± 3